Computed reactions and barriers (gas phase, electronic energies; relative to the pair in contact; products in contact; closed-shell steps only; from a machine-learned potential, ±0.8 kcal/mol)

reactant: N#Cc1ccc(/C=C/C(=O)[O:1][CH3:2])cc1.[Br-:3]
product: N#Cc1ccc(/C=C/C(=O)[O-:1])cc1.[CH3:2][Br:3]
bonds: broken O1–C2; formed C2–Br3
barrier: 64.8 kcal/mol
reaction energy: 12.5 kcal/mol


reactant: CC(=O)[O-:3].COC(=O)/C=[CH:1]/[Br:2]
product: COC(=O)/C=[CH:1]/[O:3]C(C)=O.[Br-:2]
bonds: broken C1–Br2; formed C1–O3
barrier: 13.9 kcal/mol
reaction energy: -17.9 kcal/mol


reactant: COC(/[CH:1]=C/[Si](C)(C)C)=[O:2].[Cl-]
product: COC(=[C:1]=C[Si](C)(C)C)[OH:2].[Cl-]
bonds: broken C1–H3; formed O2–H3
barrier: 50.7 kcal/mol
reaction energy: 30.3 kcal/mol


reactant: C=C[C:1](OC)=[O:2].[O-]P(O)(=[O:3])[OH:4]
product: C=C[C:1](OC)([OH:2])[O:3]P(=O)(O)[O-:4]
bonds: broken O4–H5; formed C1–O3, O2–H5
barrier: 11.6 kcal/mol
reaction energy: 4.2 kcal/mol

reactant: COC(=O)C=[CH2:1].[O-]P(O)(O)=[O:2]
product: CO/C([O-])=C\[CH2:1][O:2]P(=O)(O)O
bonds: formed C1–O2
barrier: 15.7 kcal/mol
reaction energy: 13.5 kcal/mol

reactant: COC(=O)[CH:2]=[CH2:1].O=P(O)([O-:3])[OH:4]
product: COC(=O)[CH:2]([CH3:1])[O:3]P([O-])(O)=[O:4]
bonds: broken O4–H5; formed C1–H5, C2–O3
barrier: 34.3 kcal/mol
reaction energy: -7.6 kcal/mol

reactant: COC(=O)[CH:2]=[CH2:1].O=P([O-])(O)[OH:3]
product: COC(=O)[CH2:2][CH2:1][O:3]P(=O)([O-])O
bonds: broken O3–H4; formed C1–O3, C2–H4
barrier: 46.4 kcal/mol
reaction energy: -7.0 kcal/mol

reactant: COC(C=[CH2:1])=[O:2].O=P([O-])(O)[OH:3]
product: CO/C(=C\[CH2:1][O:3]P(=O)([O-])O)[OH:2]
bonds: broken O3–H4; formed C1–O3, O2–H4
barrier: 60.8 kcal/mol
reaction energy: 18.0 kcal/mol

reactant: C=CC(=[O:1])[O:2][CH3:3].[O-]P(O)(=[O:4])[OH:5]
product: C=CC([OH:1])=[O:2].O=P(O)([O:4][CH3:3])[O-:5]
bonds: broken O2–C3, O5–H6; formed O1–H6, C3–O4
barrier: 61.5 kcal/mol
reaction energy: -10.3 kcal/mol


reactant: COC(=O)/C=[CH:1]/[C:2]#N.[Cl-:3]
product: COC(=O)/C=[CH:1]/[Cl:3].N#[C-:2]
bonds: broken C1–C2; formed C1–Cl3
barrier: 47.9 kcal/mol
reaction energy: 35.1 kcal/mol


reactant: CC#C/C=C/C(=O)[O:1][CH3:2].[Br-:3]
product: CC#C/C=C/C(=O)[O-:1].[CH3:2][Br:3]
bonds: broken O1–C2; formed C2–Br3
barrier: 62.2 kcal/mol
reaction energy: 11.4 kcal/mol

reactant: CC#C/C=[CH:1]/[C:2](=O)OC.[Br-:3]
product: CC#C/C=[CH:1]\[Br:3].CO[C-:2]=O
bonds: broken C1–C2; formed C1–Br3
barrier: 92.4 kcal/mol
reaction energy: 69.5 kcal/mol


reactant: COC(=O)/C=C/[CH3:1].C[S-:2]
product: CO/C([O-])=C/C=[CH2:1].C[SH:2]
bonds: broken C1–H3; formed H3–S2
barrier: 10.1 kcal/mol
reaction energy: 4.4 kcal/mol

reactant: COC(=O)/C=[CH:1]/C.[S-][CH3:2]
product: CO/C([O-])=C/[CH2:1]C.S=[CH2:2]
bonds: broken C2–H3; formed C1–H3
barrier: 29.1 kcal/mol
reaction energy: 19.7 kcal/mol

reactant: COC(/C=[CH:1]/C)=[O:2].[S-][CH3:3]
product: CO/C(=C/[CH:1](C)[CH2:3][S-])[OH:2]
bonds: broken C3–H4; formed C1–C3, O2–H4
barrier: 57.2 kcal/mol
reaction energy: -5.2 kcal/mol


reactant: CC(=O)[O-:2].COC(=O)/C=[CH:1]/C(F)F
product: CO/C([O-])=C/[CH:1](C(F)F)[O:2]C(C)=O
bonds: formed C1–O2
barrier: 12.1 kcal/mol
reaction energy: 9.3 kcal/mol

reactant: CC(=O)[O-:2].COC(=O)/C=C/[CH:1](F)F
product: CC(=O)[OH:2].CO/C([O-])=C\C=[C:1](F)F
bonds: broken C1–H3; formed H3–O2
barrier: 22.4 kcal/mol
reaction energy: 16.5 kcal/mol

reactant: CC(=O)[O-:3].O=C(/C=C/C(F)F)[O:1][CH3:2]
product: CC(=O)[O:3][CH3:2].O=C(/C=C/C(F)F)[O-:1]
bonds: broken O1–C2; formed C2–O3
barrier: 64.0 kcal/mol
reaction energy: -4.1 kcal/mol